Addition: 25 computed examples (gas phase, no zero-point energy; relative to separate molecules; closed-shell steps only; from a machine-learned potential)

reaction energy, barrier in kcal/mol
C1=C2[CH-][NH+]12.OC12C=CN1C2 → O[C@]12C[C@H]([C@]34C=[N+]3[CH-]4)N1C2: -69.9 ± 0.7, 0.8 ± 0.7
NC(O)=C=O.O=CC1=[PH]=C1F → NC(=O)C(=O)[C@]1(F)P[C@H]1C=O: -86.3 ± 0.8, 3.5 ± 0.8
BCC(N)O.O=c1nc(Cl)[pH]o1 → N[C@H](O)CBO[C@@H]1N=C(Cl)PO1: -44.4 ± 0.8, 6.5 ± 0.9
Cc1nc(=O)os1.N=CSC1=CN1 → C[C@]1([C@]2(SC=N)C=N2)NC(=O)OS1: -47.3 ± 0.9, 11.2 ± 0.9
NC(=O)CS.O=C1NSSN1 → NC(O)(CS)OC1=NSSN1: 10.8 ± 0.8, 14.7 ± 0.8
C=COOOCl.Oc1co[nH]os1 → C[C@H](OOOCl)[C@@H]1ONOSC1=O: -43.0 ± 0.9, 19.6 ± 0.9
C/C=C(\O)CS.O=NCC1CC1 → CC(ONCC1CC1)/C(O)=C/S: -20.2 ± 0.8, 23.8 ± 0.8
C/C(S)=C\P.CC1=C(Cl)NN1 → C[C@H]1NN[C@]1(Cl)[C@](C)(S)C=P: -24.8 ± 0.8, 26.3 ± 0.8
C#CC12CN1C2.C#COPCF → C#COP(/C=C/C12CN1C2)CF: -45.7 ± 0.8, 27.3 ± 0.8
C/C=C(\O)P.O=NC1=NC1 → C[C@H](C(=O)P)N1C[C@@H]1N=O: -43.6 ± 2.1, 27.3 ± 2.1
N=C(N)CF.S=C1CCCP1 → NC(CF)NSC1=PCCC1: -1.7 ± 0.8, 27.9 ± 0.8
Cc1nc(=O)os1.N=CSC1=CN1 → CC1=NC(O)(N2C=C2SC=N)OS1: -3.6 ± 0.9, 29.7 ± 0.9
C=C1NSC1=O.CC(C)N=C=N → CC(C)/N=C(\N)CC1=NSC1=O: -24.5 ± 0.8, 31.0 ± 0.8
N=C(N)CF.S=C1CCCP1 → N/C(=C\F)NSC1CCCP1: 2.2 ± 0.8, 36.5 ± 0.8
N=C(F)C=O.OC12CN1S2 → N[C@](F)(C=O)O[C@@]12CN1S2: -14.1 ± 0.7, 36.9 ± 0.7
O=CSC1=NC1.OC1=CC1CF → OC1=C(CF)C1OCSC1=NC1: -6.4 ± 0.8, 37.3 ± 0.9
C/C(S)=C\P.CC1=C(Cl)NN1 → C=C1NN[C@]1(Cl)[C@](C)(S)CP: -25.6 ± 0.8, 38.0 ± 0.8
C=C(Cl)C(C)F.O=C=NC(=O)S → C/C(F)=C(/Cl)C/C(O)=N/C(=O)S: -11.8 ± 0.8, 40.6 ± 0.8
NC(=S)C1C=C1.O=C(F)N1NN1 → NC(=S)C1=C[C@H]1O[C@H](F)N1NN1: -0.8 ± 0.8, 47.3 ± 0.8
N=C(N)CF.S=C1CCCP1 → N=C(CF)NSC1CCCP1: -9.0 ± 0.8, 56.9 ± 0.8
CC(N)PO.NOC1=CCP1 → C[C@H](N[C@@]1(ON)CCP1)PO: -23.0 ± 0.8, 57.5 ± 0.8
CCSN[SiH3].SCC1=CCO1 → CCSN[SiH2]C1(CS)CCO1: -32.8 ± 0.8, 59.2 ± 0.8
C#CSC(F)=S.NOCCCO → NOCCCOC[C]SC(F)=S: 15.4 ± 0.8, 60.7 ± 0.8
CC1=COSC1.O=NC1CCC1 → C[C@H]1CSO[C@@H]1[C@H]1CC[C@@H]1N=O: -25.5 ± 0.8, 89.6 ± 0.9
CC1=COSC1.O=NC1CCC1 → C[C@H]1CSO[C@@H]1[C@@H]1C[C@@H](N=O)C1: -25.8 ± 0.8, 92.5 ± 0.9